Calculated reactions (gas phase, electronic energies; machine-learned potential)

Reactions of S=C=C1[C@@H]2C[C@]12S

| product | barrier (kcal/mol) | kind |
|---|---|---|
| S=C1CC1C#CS | 23.6 ± 0.5 |  |
| S=CC1=CCC1=S | 28.4 ± 0.5 |  |
| C=CC(S)=C=C=S | 36.3 ± 0.5 |  |

---

Reactions of C=COC(C)CC#CCC

| product | barrier (kcal/mol) | kind |
|---|---|---|
| C/C=C/C#CCC.CC=O | 47.9 ± 0.4 | loss of acetaldehyde |
| C=C=CCC.C=COC=C | 65.7 ± 0.4 |  |
| C=CCC#CCC.C=CO | 71.2 ± 0.4 |  |
| C#CCC(C)OC=C.C=C | 114.9 ± 0.5 | loss of ethylene |

---

Reactions of CSC(C)(F)S

| product | barrier (kcal/mol) | kind |
|---|---|---|
| CSC(C)=S.F | 38.0 ± 0.4 | loss of hydrogen fluoride |
| CC(F)=S.CS | 39.7 ± 0.4 | loss of methanethiol |
| C=C(S)SC.F | 49.5 ± 0.5 | loss of hydrogen fluoride |
| C=C(F)SC.S | 61.7 ± 0.4 | loss of hydrogen sulfide |
| C=C(F)S.CS | 72.3 ± 2.0 | loss of methanethiol |
| CC(=S)S.CF | 83.1 ± 0.5 | loss of fluoromethane |